Easiest reactions found, calculated (gas phase, no zero-point energy; reactants and products apart; closed-shell steps only; from a machine-learned potential, ±0.7 kcal/mol)

# C=CN(C)C.ClCC1CCC1
- C=C1CCC1.CC(Cl)N(C)C: barrier 55 kcal/mol, ΔE -1 kcal/mol
- C[NH+](C)[CH-]CC(Cl)C1CCC1: barrier 72 kcal/mol, ΔE +35 kcal/mol

---

# C=CN(C)C.CSCCl
- CS[C@@H](Cl)[C@@H](C)N(C)C: barrier 47 kcal/mol, ΔE -19 kcal/mol
- CC(CSCCl)N(C)C: barrier 62 kcal/mol, ΔE -20 kcal/mol